Easiest reactions found, calculated (gas phase, electronic energies; reactants and products apart; closed-shell steps only; machine-learned potential, ±3 kJ/mol)

**CC1ON1O.O=C1CC1(S)Br**
* C[C@H]1ON1OC(=O)C[C@@H](S)Br, ΔE -233 kJ/mol, activation energy 112 kJ/mol
* C[C@H]1ON1O[C@]1(O)C[C@@]1(S)Br, ΔE -99 kJ/mol, activation energy 140 kJ/mol  (addition)

---

**COC(=O)C/N=C(/C)OC**
* C=C(NCC(=O)OC)OC, ΔE 25 kJ/mol, activation energy 274 kJ/mol  ([1,3] hydrogen shift)
* C.COC(=O)/C=N/C(C)=O, ΔE 8 kJ/mol, activation energy 296 kJ/mol  (loss of methane)
* CO/C(O)=C\N=C(\C)OC, ΔE 112 kJ/mol, activation energy 298 kJ/mol  ([1,3] hydrogen shift)
* CO.CO/C(C)=N\C=C=O, ΔE 175 kJ/mol, activation energy 314 kJ/mol  (loss of methanol)
* C=C=NCC(=O)OC.CO, ΔE 150 kJ/mol, activation energy 319 kJ/mol  (loss of methanol)
* C/C=N/CC(=O)OC.C=O, ΔE 88 kJ/mol, activation energy 352 kJ/mol  (loss of formaldehyde)

---

**C/C=C(\CC)C(CF)ONC**
* C/C=C(\CC)C(O)CF.C=N, ΔE -74 kJ/mol, activation energy 240 kJ/mol

---

**C/N=C(\CC(=O)OC)OC**
* COC(=O)CC(=O)N(C)C, ΔE -73 kJ/mol, activation energy 230 kJ/mol  ([1,3] shift of a group)
* CN=C=CC(=O)OC.CO, ΔE 132 kJ/mol, activation energy 284 kJ/mol  (loss of methanol)
* C=N[C@]1(OC)C[C@@]1(O)OC, ΔE 206 kJ/mol, activation energy 291 kJ/mol
* C=NC(=C)OC.COC=O, ΔE 146 kJ/mol, activation energy 298 kJ/mol
* C=O.CN[C]CC(=O)OC, ΔE 237 kJ/mol, activation energy 362 kJ/mol  (loss of formaldehyde)
* C/N=C(\C[C]O)OC.C=O, ΔE 368 kJ/mol, activation energy 452 kJ/mol  (loss of formaldehyde)